Calculated relative energies of isomers, kcal/mol (gas phase, electronic energies; best shapes found; machine-learned potential, ±0.6 kcal/mol)

isomer,energy
C/C=C/C(C)(F)C(C)C,0.0
CC[C@@H]1C[C@H](C)[C@]1(C)F,2.3
C=C[C@](C)(F)[C@@H](C)CC,3.2
C=C(F)C(CC)CCC,3.7
C=CC[C@@H](CC)[C@@H](C)F,6.7

---

isomer,energy
N=C1OCC1CCl,0.0
COC(=N)/C=C\Cl,1.5
COC1=CC(Cl)N1,24.0
COC(N)=C=CCl,26.3